Loss of hydrogen bromide, calculated barrier and reaction energy (gas phase, electronic energies; products apart; ±0.03 eV)

(barrier, reaction energy; eV)
NBSC(CN)C(=O)Br → Br.NCC1SBNC1=O: 1.21, -0.17
C[C@@H](Br)O[C@H](Br)CN → Br.C=COC(Br)CN: 1.79, 1.11
C[C@@H](Br)O[C@H](Br)CN → Br.CC(Br)O/C=C/N: 1.95, 1.02
C[C@@H]1CC=C[C@H]1Br → Br.CC1=CC=CC1: 1.84, 0.71
C[C@@H](O)[C@H]1OC(=S)O[C@@]1(C)Br → Br.C=C1OC(=S)O[C@@H]1[C@@H](C)O: 1.86, 0.75
CCC(NP)C(C)(C)Br → Br.C=C(C)C(CC)NP: 2.08, 1.05